Calculated reactions (electronic energies, gas phase; relative to separate molecules; products apart, ions in contact; closed-shell steps only; machine-learned potential)

O/[CH:1]=C(/C=[S:2])CCCS>>O[CH:1]1C(CCCS)=C[S:2]1
formed C1-S2
Ea = 25.4 ± 0.6 kcal/mol, ΔE = 10.4 ± 0.7 kcal/mol

O/[CH:1]=[C:2](/C=S)CCC[SH:3]>>O[C@H:1]1[C@@H:2](C=S)CCC[S:3]1
broken S3-H4; formed C1-S3, C2-H4
Ea = 48.2 ± 0.6 kcal/mol, ΔE = -10.3 ± 0.6 kcal/mol

O/[CH:1]=[C:2](/C=S)CCC[SH:3]>>O[CH2:1][C:2]1(C=S)CCC[S:3]1
broken S3-H4; formed C1-H4, C2-S3
Ea = 57.5 ± 2.1 kcal/mol, ΔE = -8.6 ± 0.6 kcal/mol

O/[CH:1]=C(/C=S)CC[CH2:2]S>>O[CH2:1]/C(=C\[S-])CC[CH:2]=[SH+]
broken C2-H3; formed C1-H3
Ea = 57.9 ± 2.1 kcal/mol, ΔE = 50.1 ± 2.1 kcal/mol

S=C/C(=C/[OH:1])[CH2:2][CH2:3]CS>>S=CC(C=[O:1])=[CH2:2].SC[CH3:3]
broken O1-H4, C2-C3; formed C3-H4
Ea = 65.7 ± 0.6 kcal/mol, ΔE = 21.5 ± 0.6 kcal/mol

S=C/[C:2](=C/[OH:1])CCCS>>S=C[CH:2](C=[O:1])CCCS
broken O1-H3; formed C2-H3
Ea = 72.2 ± 0.7 kcal/mol, ΔE = 4.3 ± 0.6 kcal/mol

* * *

C[N:1](C)[CH:2]([Cl:3])[C:4]1(CO)C[CH2:5]1>>C[N+:1]1(C)[CH:2]=[C:4](CO)C[CH2:5]1.[Cl-:3]
broken C2-Cl3, C4-C5; formed N1-C5
Ea = 75.4 ± 0.7 kcal/mol, ΔE = 8.8 ± 0.7 kcal/mol

* * *

N#CCC[N:1]=[N+]=[N-:2].c1c[cH:3][cH:4]o1>>N#CCC[N:1]1N=[N:2][C@@H:3]2C=CO[C@H:4]12
formed N1-C4, N2-C3
Ea = 26.1 ± 0.9 kcal/mol, ΔE = -15.7 ± 0.9 kcal/mol

N#CCC[N:1]=[N+]=[N-:2].c1c[cH:3][cH:4]o1>>N#CCC[N:1]1N=[N:2][C@H:4]2OC=C[C@@H:3]12
formed N1-C3, N2-C4
Ea = 26.4 ± 0.8 kcal/mol, ΔE = -12.9 ± 0.8 kcal/mol

* * *

C/C(=C/[NH2:1])[C:2]1(C)C[O:3]1>>C/C(C=[NH:1])=[C:2](\C)C[OH:3]
broken N1-H4, C2-O3; formed O3-H4
Ea = 19.8 ± 0.6 kcal/mol, ΔE = -10.7 ± 0.6 kcal/mol

C/C(=C/[NH2:1])[C:2]1(C)O[CH2:3]1>>C/C(C=[NH:1])=[C:2](/C)O[CH3:3]
broken N1-H4, C2-C3; formed C3-H4
Ea = 59.8 ± 0.6 kcal/mol, ΔE = -3.8 ± 0.6 kcal/mol

C/C(=C/[NH2:1])C1(C)[CH2:2][O:3]1>>CC1=C[NH:1][CH2:2]C1(C)[OH:3]
broken N1-H4, C2-O3; formed N1-C2, O3-H4
Ea = 60.3 ± 0.6 kcal/mol, ΔE = -22.5 ± 0.6 kcal/mol

C/C(=C/[NH2:1])[C:2]1([CH3:3])CO1>>C/C(C=[NH:1])=[C:2]1/CO1.[CH4:3]
broken N1-H4, C2-C3; formed C3-H4
Ea = 76.8 ± 0.6 kcal/mol, ΔE = 25.9 ± 0.6 kcal/mol

* * *

CC(=O)O[CH2:1]S.CN(C)[CH:3]=[CH2:2]>>CC(=O)O[C@@H:1](S)[C@@H:3](N(C)C)[CH3:2]
broken C1-H4; formed C1-C3, H4-C2
Ea = 56.2 ± 0.8 kcal/mol, ΔE = -18.5 ± 0.8 kcal/mol

CN(C)[CH:4]=[CH2:3].SCOC([CH3:1])=[O:2]>>CN(C)[CH2:4][CH2:3][O:2]C(OCS)=[CH2:1]
broken C1-H5; formed O2-C3, H5-C4
Ea = 62.5 ± 0.8 kcal/mol, ΔE = 20.1 ± 0.8 kcal/mol

CN(C)C=[CH2:3].C[C:1](OCS)=[O:2]>>CN(C)/C=[CH:3]\[C:1](C)(OCS)[OH:2]
broken C3-H4; formed C1-C3, O2-H4
Ea = 62.6 ± 0.8 kcal/mol, ΔE = 5.4 ± 0.8 kcal/mol

CC(=O)OC[SH:1].CN(C)[CH:3]=[CH2:2]>>CC(=O)OC[S:1][CH2:2][CH2:3]N(C)C
broken S1-H4; formed S1-C2, H4-C3
Ea = 63.0 ± 0.8 kcal/mol, ΔE = -15.3 ± 0.8 kcal/mol

* * *

C/C=C(\S)[N:2]=[CH2:1].CC1([NH2:3])CNO1>>C/C=C(\S)[NH:2][CH2:1][NH:3]C1(C)CNO1
broken N3-H4; formed C1-N3, N2-H4
Ea = 45.8 ± 0.8 kcal/mol, ΔE = -13.7 ± 0.8 kcal/mol

* * *

C(=[O:2])[O:3][OH:4].CP(C)C[SH:1]>>C([OH:2])=[O:3].CP(C)C[SH:1]=[O:4]
broken O3-O4, O4-H5; formed S1-O4, O2-H5
Ea = 12.3 ± 0.6 kcal/mol, ΔE = -39.4 ± 0.6 kcal/mol

CP(C)C[SH:1].OO[CH:3]=[O:2]>>CP(C)C[S:1][CH:3](OO)[OH:2]
broken S1-H4; formed S1-C3, H4-O2
Ea = 40.9 ± 0.6 kcal/mol, ΔE = -1.4 ± 0.6 kcal/mol

* * *

CC1(CBr)C[NH:1][CH2:2][S:3]S1>>CC(CBr)(C[N:1]=[CH2:2])S[SH:3]
broken N1-H4, C2-S3; formed S3-H4
Ea = 41.9 ± 0.7 kcal/mol, ΔE = 15.4 ± 0.6 kcal/mol

C[C:1]1(CBr)CNC[S:2][S:3]1>>C[C:1]1(CBr)CNC[S:2]1=[S:3]
broken C1-S3; formed C1-S2
Ea = 52.2 ± 2.1 kcal/mol, ΔE = 12.9 ± 0.6 kcal/mol

C[C:1]1(CBr)[CH2:2]NC[S:3][S:4]1>>C/[C:1](CBr)=[CH:2]\NC[SH:3]=[S:4]
broken C1-S4, C2-H5; formed S3-H5
Ea = 57.0 ± 0.6 kcal/mol, ΔE = 31.2 ± 0.6 kcal/mol

BrC[C:2]1([CH3:1])CNCS[S:3]1>>BrC[C:2](CNCS[SH:3])=[CH2:1]
broken C1-H4, C2-S3; formed S3-H4
Ea = 58.0 ± 2.1 kcal/mol, ΔE = 19.3 ± 0.6 kcal/mol

C[C:1]1(CBr)[CH2:2]NCS[S:3]1>>C/[C:1](CBr)=[CH:2]/NCS[SH:3]
broken C1-S3, C2-H4; formed S3-H4
Ea = 71.4 ± 2.1 kcal/mol, ΔE = 13.0 ± 0.6 kcal/mol

C[C:1]1(CBr)SSC[NH:3][CH2:2]1>>C[CH:1](CBr)SSC[N:3]=[CH2:2]
broken C1-C2, N3-H4; formed C1-H4
Ea = 102.3 ± 0.6 kcal/mol, ΔE = 15.8 ± 0.6 kcal/mol

* * *

C[NH2:3].C[Si](C)(C)C[N:1]=[N+:2]=[N-]>>C[Si](C)(C)C[NH:1][N+:2](=[N-])[NH:3]C
broken N3-H4; formed N1-H4, N2-N3
Ea = 52.1 ± 0.7 kcal/mol, ΔE = 25.8 ± 0.7 kcal/mol

* * *

SCC[C:1]#[CH:2].[O+](=[O:3])[O-:4]>>SCC[C:1]1=[CH:2][O:3]O[O:4]1
formed C1-O4, C2-O3
Ea = 8.9 ± 0.6 kcal/mol, ΔE = -62.8 ± 0.6 kcal/mol

C#CC[CH2:1]S.O=[O+][O-:2]>>C#CC[CH:1]=[SH+].[O-]O[OH:2]
broken C1-H3; formed H3-O2
Ea = 20.4 ± 2.1 kcal/mol, ΔE = 13.4 ± 2.1 kcal/mol

C#C[CH2:1]CS.[O+](=[O:2])[O-:3]>>C#C[CH:1](CS)[O:2]O[OH:3]
broken C1-H4; formed C1-O2, H4-O3
Ea = 23.4 ± 2.1 kcal/mol, ΔE = -42.1 ± 0.6 kcal/mol

* * *

CC(C)CN=[N+]=[N-:1].C[N+]([O-])=[CH2:2]>>CC(C)CN=[N+]=[N:1][CH2:2]N(C)[O-]
formed N1-C2
Ea = 23.7 ± 0.8 kcal/mol, ΔE = 21.0 ± 2.1 kcal/mol

CC(C)[CH2:1]N=[N+]=[N-].C[N+](=[CH2:2])[O-:3]>>CC(C)[CH:1](N=[N+]=[N-])[CH2:2]N(C)[OH:3]
broken C1-H4; formed C1-C2, H4-O3
Ea = 44.9 ± 0.8 kcal/mol, ΔE = -23.0 ± 0.8 kcal/mol

C[CH:4](C)[CH2:1][N:2]=[N+]=[N-:3].C[N+](=[CH2:5])[O-:6]>>CN([CH2:5][N:3]=[N+]=[N-:2])[OH:6].C[C:4](C)=[CH2:1]
broken C1-N2, C4-H7; formed N3-C5, H7-O6
Ea = 51.2 ± 0.8 kcal/mol, ΔE = -0.2 ± 0.8 kcal/mol

* * *

N[SiH2:1][O:2]C#CC(F)=[O:3]>>N[SiH2:1][O:3]C(F)=C=C=[O:2]
broken Si1-O2; formed Si1-O3
Ea = 39.0 ± 0.6 kcal/mol, ΔE = -4.1 ± 0.6 kcal/mol